CC(=O)NCC(=O)F with 6 partners: lowest calculated barriers found (electronic energies, gas phase; reactants and products apart; machine-learned potential, ±0.8 kcal/mol)

| partner | products | barrier (kcal/mol) | reaction energy (kcal/mol) |
|---|---|---|---|
| dimethylamine | CC(=O)NCC(=O)N(C)C.F | 18.4 | -14.7 |
| cyclopentadiene | C/C(=N/CC(=O)F)OC1C=CCC1 | 49.4 | 2.6 |
| formonitrile oxide | CC(=O)O/N=C\NCC(=O)F | 32.4 | -26.1 |
| methanol | COC(O)(F)CNC(C)=O | 34.0 | -13.7 |
| dimethylborane | CB(C)OC(F)CNC(C)=O | 8.6 | -46.0 |
| methanethiol | CSC(C)(O)NCC(=O)F | 33.8 | 5.3 |